Calculated reactions (gas phase, electronic energies; products apart; closed-shell steps only; ±0.6 kcal/mol)

O=C(NO)[C:2](F)([CH3:1])[Cl:3] → O=C(NO)[C:2](F)=[CH2:1].[ClH:3] (loss of hydrogen chloride): broken C1-H4, C2-Cl3; formed Cl3-H4; Ea = 59.2 kcal/mol; energy change 18.4 kcal/mol

C[C:1](F)(Cl)[C:2](=O)[NH:3]O → C[CH:1](F)Cl.O=[C:2]=[N:3]O (fragmentation): broken C1-C2, N3-H4; formed C1-H4; Ea = 86.5 kcal/mol; energy change 27.4 kcal/mol